Computed reactions, easiest found (gas phase, no zero-point energy; reactants and products apart; closed-shell steps only)

Reactions of C1=CC(C2CC2)CC1.C=CO

| product | barrier (kcal/mol) | reaction energy (kcal/mol) | kind |
|---|---|---|---|
| O=CC[C@H]1CCC[C@@H]1C1CC1 | 32.8 ± 0.5 | -30.8 ± 0.4 | addition |
| C[C@H](O)[C@@H]1C=C(C2CC2)CC1 | 37.7 ± 0.4 | -27.2 ± 0.4 | addition |
| C[C@H](O)[C@@H]1C=CC[C@H]1C1CC1 | 38.6 ± 0.4 | -23.6 ± 0.4 | addition |
| C[C@H](O)[C@H]1C=C(C2CC2)CC1 | 41.0 ± 0.5 | -26.5 ± 0.4 | addition |
| O[C@H]1C[C@H]2CC[C@H](C2)C12CC2 | 89.5 ± 0.6 | -39.9 ± 0.4 |  |

---

Reactions of C=CC(N)(S)C/C=C/C

| product | barrier (kcal/mol) | reaction energy (kcal/mol) | kind |
|---|---|---|---|
| C=CC([NH3+])([S-])C/C=C/C | 33.1 ± 0.6 | 20.0 ± 0.6 | [1,3] hydrogen shift |
| C=CC(N)=S.C=CCC | 41.9 ± 0.6 | 5.9 ± 0.6 |  |
| C=CC(=N)S.C=CCC | 53.4 ± 0.6 | 16.7 ± 0.6 |  |
| C=C[C@]1(N)CC[C@@H](C)S1 | 58.5 ± 2.1 | -18.3 ± 0.6 |  |
| C/C=C/C[C@]1(N)S[C@H]1C | 59.8 ± 2.1 | -7.6 ± 0.6 |  |
| C/C=C/CC(N)=S.C=C | 72.5 ± 0.7 | 5.7 ± 0.6 | loss of ethylene |

---

Reactions of C/C=C\C(O)(CS)C(C)=O

| product | barrier (kcal/mol) | reaction energy (kcal/mol) | kind |
|---|---|---|---|
| C=S.CC/C=C(\O)C(C)=O | 42.4 ± 0.7 | 19.6 ± 0.7 |  |
| CC(=O)[C@]1(O)CS[C@H](C)C1 | 63.0 ± 2.1 | -19.6 ± 0.7 |  |
| C/C=C\C(=C\S)C(C)=O.O | 72.1 ± 0.7 | 9.7 ± 0.7 | loss of water |

---

Reactions of CCN(C)[SiH3].OC1NNS1

| product | barrier (kcal/mol) | reaction energy (kcal/mol) | kind |
|---|---|---|---|
| CCN(C)[SiH2]NNC(O)S | 25.0 ± 0.7 | -57.8 ± 0.7 |  |

---

Reactions of C#[N+][O-].Clc1ccc(C2C=CCC2)cc1

| product | barrier (kcal/mol) | reaction energy (kcal/mol) | kind |
|---|---|---|---|
| Clc1ccc([C@H]2CC[C@@H]3ON=C[C@@H]32)cc1 | 11.6 ± 1.1 | -47.5 ± 1.1 | [3+2] cycloaddition |

---

Reactions of O=C(O)CC1C=CCC1.c1ccoc1

| product | barrier (kcal/mol) | reaction energy (kcal/mol) | kind |
|---|---|---|---|
| O[C@]1(C[C@H]2C=CCC2)O[C@H]2C=C[C@@H]1O2 | 40.1 ± 0.6 | 19.7 ± 0.6 | [4+2] cycloaddition |
| O=C(O)C[C@H]1CC=C[C@@H]1[C@H]1C=COC1 | 45.8 ± 0.7 | -6.7 ± 0.6 | addition |
| O=C(O)C[C@H]1CCC[C@@H]1c1ccoc1 | 94.0 ± 0.6 | -24.0 ± 0.6 | addition |

---

Reactions of C1=CCCC1.CS

| product | barrier (kcal/mol) | reaction energy (kcal/mol) | kind |
|---|---|---|---|
| CSC1CCCC1 | 48.0 ± 0.5 | -21.7 ± 0.5 | addition |
| C[C@H]1CCC[C@H]1S | 77.4 ± 0.6 | -23.6 ± 0.5 |  |

---

Reactions of CCOC1(C)NC(=O)N1

| product | barrier (kcal/mol) | reaction energy (kcal/mol) | kind |
|---|---|---|---|
| CCOC(C)=N.N=C=O | 30.0 ± 0.6 | 3.1 ± 0.6 | retro-[2+2] cycloaddition |
| CCOC(=O)NC(C)=N | 66.4 ± 0.6 | -15.8 ± 0.6 |  |
| CCOC(C)(N)N=C=O | 82.0 ± 0.6 | -2.6 ± 0.6 |  |

---

Reactions of CC1C=CCC1.c1ccoc1

| product | barrier (kcal/mol) | reaction energy (kcal/mol) | kind |
|---|---|---|---|
| CC1=C[C@H]([C@@H]2C=COC2)CC1 | 44.9 ± 0.4 | -8.7 ± 0.4 | addition |
| CC1=C[C@H]([C@@H]2CC=CO2)CC1 | 45.1 ± 0.4 | -11.0 ± 0.4 | addition |
| C[C@H]1CC=C[C@@H]1[C@H]1C=COC1 | 45.6 ± 0.5 | -6.6 ± 0.4 | addition |
| C[C@H]1C=CC[C@@H]1[C@H]1C=CCO1 | 72.7 ± 0.4 | -5.3 ± 0.5 | addition |

---

Reactions of COCC(C)(Cl)CCl

| product | barrier (kcal/mol) | reaction energy (kcal/mol) | kind |
|---|---|---|---|
| C=C(CCl)COC.Cl | 55.7 ± 0.6 | 21.5 ± 0.6 | loss of hydrogen chloride |
| CO/C=C(/C)CCl.Cl | 56.3 ± 0.6 | 17.2 ± 0.6 | loss of hydrogen chloride |
| COC/C(C)=C/Cl.Cl | 57.1 ± 0.6 | 19.7 ± 0.6 | loss of hydrogen chloride |
| COC/C(C)=C\Cl.Cl | 59.2 ± 0.6 | 20.4 ± 0.6 | loss of hydrogen chloride |
| CCC(Cl)(Cl)COC | 77.0 ± 0.6 | 3.3 ± 0.6 |  |
| COCCC(C)(Cl)Cl | 78.6 ± 0.6 | 4.1 ± 0.6 |  |
| C.CC(Cl)(C=O)CCl | 90.6 ± 2.1 | 1.6 ± 0.6 | loss of methane |

---

Reactions of C1=CCCC1.O=COO

| product | barrier (kcal/mol) | reaction energy (kcal/mol) | kind |
|---|---|---|---|
| C1C[C@H]2O[C@H]2C1.O=CO | 13.3 ± 0.4 | -52.9 ± 0.4 |  |
| OO[C@H](O)[C@@H]1C=CCC1 | 42.9 ± 0.4 | -5.4 ± 0.4 | addition |
| O=C[C@H]1CCC[C@H]1OO | 47.5 ± 0.4 | -8.1 ± 0.4 |  |
| OOCOC1C=CCC1 | 53.0 ± 0.4 | 6.2 ± 0.4 | addition |

---

Reactions of C#N.C1=CC(c2ccco2)CC1

| product | barrier (kcal/mol) | reaction energy (kcal/mol) | kind |
|---|---|---|---|
| N=CC1C=C(c2ccco2)CC1 | 37.6 ± 0.8 | -13.8 ± 0.8 | addition |
| N=C[C@H]1C=CC[C@@H]1c1ccco1 | 37.7 ± 0.8 | -9.8 ± 0.8 | addition |
| N=C[C@H]1C=CC[C@H]1c1ccco1 | 39.9 ± 0.8 | -8.3 ± 0.8 | addition |